Computed reactions and their energies (gas phase, no zero-point energy; reactants and products apart; closed-shell steps only; from a machine-learned potential)

Start: CCO[C@](C)(Br)C[C@H](C)[SiH3]
→ Br.CCO/C(C)=C\C(C)[SiH3]: energy change 21 ± 1 kcal/mol  (loss of hydrogen bromide)
→ Br.C=C(CC(C)[SiH3])OCC: energy change 19 ± 1 kcal/mol  (loss of hydrogen bromide)
→ CC(=O)CC(C)[SiH3].CCBr: energy change 3 ± 1 kcal/mol

Start: C=CO.CC(=O)NCC#N
→ CC(=O)NCC(=N)CC=O: energy change -19 ± 1 kcal/mol  (addition)
→ CC(O)(CC=O)NCC#N: energy change -8 ± 1 kcal/mol  (addition)
→ C/C(=N\CC#N)OC(C)O: energy change -12 ± 1 kcal/mol  (addition)
→ C=C(NCC#N)OC(C)O: energy change 3 ± 1 kcal/mol  (addition)
→ CC(=O)NC/C=N/CC=O: energy change -11 ± 1 kcal/mol  (addition)
→ CC(=O)NC=C=NCCO: energy change 5 ± 1 kcal/mol  (addition)
→ C/C(=N/CC#N)OCCO: energy change 0 ± 1 kcal/mol  (addition)
→ C=C(O)NCC#N.CC=O: energy change 15 ± 1 kcal/mol

Start: C=C(C)CC(=O)C1[SH+][BH2-]N1C
→ C=C(C)CC(=O)C1S[BH2-][NH+]1C: energy change -26 ± 1 kcal/mol  (hydrogen shift)
→ C=C(O)C1[SH+][BH2-]N1C.C=C=C: energy change 41 ± 1 kcal/mol

Start: C[C@H]1N[C@H]2CC[C@]1(N=O)OC2
→ C[C@H]1N[C@H](C[O-])CCC1=[N+]=O: energy change 50 ± 2 kcal/mol  (ring opening)
→ C=C[C@]1(N=O)CC[C@H](N)CO1: energy change 8 ± 1 kcal/mol
→ C[C@H]1N[C@H](CO)CC=C1N=O: energy change 2 ± 1 kcal/mol
→ CO[C@@]1(N=O)CCC=N[C@@H]1C: energy change 8 ± 1 kcal/mol

Start: CCSN=C=C(C)C#CO
→ CC(C#N)C#CO.CC=S: energy change -7 ± 1 kcal/mol
→ CCSC(O)=C=C(C)C#N: energy change -41 ± 1 kcal/mol  ([1,5] shift of a group)
→ CCS[NH+]=C=C(C)C#C[O-]: energy change 8 ± 1 kcal/mol  ([1,6] hydrogen shift)
→ CCS[N+]#CC(C)=C=C[O-]: energy change 18 ± 1 kcal/mol  ([1,2] hydrogen shift)

Start: CO[C@H]1CN[C@H]1N
→ COC(C=N)CN: energy change -10 ± 1 kcal/mol
→ C=N.CO/C=C\N: energy change 15 ± 1 kcal/mol  (retro-[2+2] cycloaddition)
→ COC1C=NC1.N: energy change 18 ± 1 kcal/mol  (loss of ammonia)

Start: C=CN(C)C.NC(=O)CC(F)F
→ CC(OC(=N)CC(F)F)N(C)C: energy change -2 ± 1 kcal/mol  (addition)
→ CC(O/C(N)=C/C(F)F)N(C)C: energy change 6 ± 1 kcal/mol  (addition)
→ CN(C)CCOC(=N)CC(F)F: energy change 3 ± 1 kcal/mol  (addition)

Start: CC(Br)C1=CS1
→ CC1S/C1=C/Br: energy change -23 ± 1 kcal/mol
→ C/C=C1\[CH-][S+]1Br: energy change 12 ± 1 kcal/mol  ([1,3] shift of a group)
→ CC(Br)C=C=S: energy change -28 ± 1 kcal/mol
→ CC(Br)=C=CS: energy change -15 ± 1 kcal/mol
→ C[C@H]1[C@H]2S[C@@]12Br: energy change -2 ± 1 kcal/mol
→ CC1C=C1SBr: energy change 2 ± 1 kcal/mol